Computed reactions and their energies (gas phase, electronic energies; products apart; closed-shell steps only; from a machine-learned potential, ±0.6 kcal/mol)

Reactions of COC1COC(=S)C[SiH2]1

| product | reaction energy (kcal/mol) |
|---|---|
| COC1COC(S)=C[SiH2]1 | 6.1 |
| CO[SiH]1CCOC(=S)C1 | -46.3 |
| C[OH+]C1COC(=S)C[SiH-]1 | 56.6 |
| COC(CO)[SiH2]C=C=S | 14.2 |
| COC(C=O)[SiH2]CC=S | 9.2 |
| CO.S=C1C[SiH2]C=CO1 | 8.6 |


Reactions of NCc1cccc(C(=O)O)c1

| product | reaction energy (kcal/mol) |
|---|---|
| NCC1=CC=CC2(C1)OC2=O | 57.5 |